Isomers, calculated energies in kcal/mol (electronic energies, gas phase; best shapes found; from a machine-learned potential)

CC1=C(O)O[Si@H](CS)[C@@H]1CO < C[C@H](/C=C/O)[C@@]1(O)O[SiH2]CS1 < CC(/C=C/O)=C(\O)O[SiH2]CS < C/C(=C/C(O)[SiH2]CS)C(=O)O < CC1=C[C@H](O)[C@]1(O)O[SiH2]CS
0.0, 3.6 ± 0.8, 17.3 ± 0.8, 22.2 ± 0.8, 24.7 ± 0.8

O=C1NCC=C1F < O=C1CNC=C1F < O=C1N[C@H]2C[C@@]12F < O=C1[C@H](F)[C@H]2CN12 < O=C=C(F)C1CN1 < O=C[C@]1(F)[C@@H]2CN21 < [O-]/C=C(\F)C1C=[NH+]1
0.0, 15.2 ± 0.5, 39.2 ± 0.5, 47.2 ± 0.5, 59.9 ± 0.5, 63.7 ± 0.5, 98.0 ± 2.1